Calculated reactions (gas phase, no zero-point energy; reactants and products apart; closed-shell steps only)

CC(C)(O)CC(C)([CH:2]=[CH2:1])[CH:3]=[CH2:4]>>CC(C)(O)C[C@@]1(C)[C@H:2]2[CH2:1][CH2:4][C@@H:3]12
formed C1–C4, C2–C3
energy change 8 ± 1 kcal/mol   barrier 63 ± 2 kcal/mol

C=CC(C)(CC(C)(C)[OH:3])[CH:2]=[CH2:1]>>C=CC1(C)CC(C)(C)[O:3][CH2:1][CH2:2]1
broken O3–H4; formed C1–O3, C2–H4
energy change -15 ± 1 kcal/mol   barrier 67 ± 1 kcal/mol

CC(C)(O)C[C:2](C)(C=[CH2:1])[CH:3]=[CH2:4]>>CC(C)(O)C/[C:2](C)=C/[CH3:1].[CH:3]#[CH:4]
broken C2–C3, C4–H5; formed C1–H5
energy change 32 ± 1 kcal/mol   barrier 73 ± 1 kcal/mol

C=CC(C)(C=C)[CH2:1][C:2](C)(C)[OH:3]>>C=CC(C)(C=C)[CH3:1].C[C:2](C)=[O:3]
broken C1–C2, O3–H4; formed C1–H4
energy change 6 ± 1 kcal/mol   barrier 87 ± 1 kcal/mol

C=CC(C)(C=C)C[C:1](C)([CH3:2])[OH:3]>>C=CC(C)(C=C)C[C:1](C)=[O:3].[CH4:2]
broken C1–C2, O3–H4; formed C2–H4
energy change 6 ± 1 kcal/mol   barrier 90 ± 1 kcal/mol

C=CC(C)(CC(C)(O)[CH3:3])[CH:1]=[CH2:2]>>C=C[C@]1(C)C[C@@](C)(O)[CH2:3][C@H:1]1[CH3:2]
broken C3–H4; formed C1–C3, C2–H4
energy change -20 ± 1 kcal/mol   barrier 90 ± 1 kcal/mol

OCO[C:2](C[S:3][SH:4])=[CH2:1]>>OCO[C:2]1([CH3:1])C[S:3]1=[S:4]
broken S4–H5; formed C1–H5, C2–S3
energy change 10 ± 1 kcal/mol   barrier 22 ± 1 kcal/mol

SSCC(=[CH2:1])[O:2][CH2:3][OH:4]>>SSCC([CH3:1])=[O:2].[CH2:3]=[O:4]
broken O2–C3, O4–H5; formed C1–H5
energy change 4 ± 1 kcal/mol   barrier 35 ± 1 kcal/mol

C=[C:1](CSS)[O:2][CH2:3][OH:4]>>C=[C:1](CSS)[OH:4].[O:2]=[CH2:3]
broken C1–O2, C3–O4; formed C1–O4
energy change 15 ± 1 kcal/mol   barrier 76 ± 1 kcal/mol

C=C(OCO)[CH2:1][S:2][SH:3]>>C=C(OCO)[CH:1]=[S:2].[SH2:3]
broken C1–H4, S2–S3; formed S3–H4
energy change 22 ± 1 kcal/mol   barrier 77 ± 2 kcal/mol

NC(/C(=C\F)[OH:2])=[NH:1]>>[NH2+]=C(/C(=C\F)[O-:2])[NH2:1]
broken O2–H3; formed N1–H3
energy change 13 ± 1 kcal/mol   barrier 14 ± 1 kcal/mol

N=C(N)/C([OH:1])=[CH:2]\F>>N=C(N)C(=[O:1])[CH2:2]F
broken O1–H3; formed C2–H3
energy change -7 ± 1 kcal/mol   barrier 64 ± 1 kcal/mol

N=C(/C(O)=[CH:2]\F)[NH2:1]>>[NH-]C1=C(O)[CH:2](F)[NH2+:1]1
formed N1–C2
energy change 53 ± 1 kcal/mol   barrier 69 ± 1 kcal/mol

C[N:2]([CH3:1])[C:3](C)(N)N=[O:4]>>C/[C:3](N)=N/[OH:4].C[N:2]=[CH2:1]
broken C1–H5, N2–C3; formed O4–H5
energy change -8 ± 1 kcal/mol   barrier 42 ± 1 kcal/mol

CN(C)[C:1](N)([CH3:2])[N:3]=O>>CN(C)[C:1](N)=[CH2:2].O=[NH:3]
broken C1–N3, C2–H4; formed N3–H4
energy change 25 ± 2 kcal/mol   barrier 46 ± 1 kcal/mol

C[N:1](C)[C:2](C)(N=O)[NH2:3]>>C[C:2](N=O)=[NH:3].C[NH:1]C
broken N1–C2, N3–H4; formed N1–H4
energy change 18 ± 1 kcal/mol   barrier 54 ± 1 kcal/mol

CN(C)C(C)([NH2:1])[N:2]=[O:3]>>CN(C)C1(C)[NH:1][N:2]1[OH:3]
broken N1–H4; formed N1–N2, O3–H4
energy change 21 ± 1 kcal/mol   barrier 59 ± 1 kcal/mol

C[N:2]([CH3:1])[C:3](C)(N)[N:4]=O>>C/[N:2]=[C:3](\C)N.O=[N:4][CH3:1]
broken C1–N2, C3–N4; formed C1–N4
energy change 6 ± 1 kcal/mol   barrier 62 ± 1 kcal/mol

C[C@@H]1[CH:2]=C[C@@H:1](C)[CH:3]1C=[O:4]>>C[C@@H]1[C@H:2](/C=[CH:1]/C)[O:4]C=[CH:3]1
broken C1–C3; formed C2–O4
energy change 15 ± 1 kcal/mol   barrier 61 ± 1 kcal/mol

C[C@@H]1C=C[C@@H:2]([CH3:1])[CH:3]1C=[O:4]>>CC(/C=C\[CH:2]=[CH2:1])/[CH:3]=C/[OH:4]
broken C1–H5, C2–C3; formed O4–H5
energy change 24 ± 1 kcal/mol   barrier 61 ± 1 kcal/mol

C[C@@H]1C=C[C@@H:1](C)[CH:2]1[CH:3]=O>>CC1C=C[C:1](C)=[CH:2]1.O=[CH2:3]
broken C1–H4, C2–C3; formed C3–H4
energy change 25 ± 1 kcal/mol   barrier 65 ± 1 kcal/mol

C[C@H]1C([CH:3]=O)[C@H](C)[CH:2]=[CH:1]1>>C[C@H]1[C@H]2[C@H](C)[C@@H:2]([CH2:1]1)[C:3]2=O
broken C3–H4; formed C1–H4, C2–C3
energy change 7 ± 1 kcal/mol   barrier 68 ± 2 kcal/mol

C[C@@H]1C=C[C@@H](C)[CH:1]1C=[O:2]>>C[C@@H]1C=C[C@@H](C)[C:1]1=C[OH:2]
broken C1–H3; formed O2–H3
energy change 7 ± 1 kcal/mol   barrier 72 ± 1 kcal/mol

C[C@@H:3]1C=C[C@@H:2]([CH3:1])C1C=O>>C[C:3]1=CC=[CH:2]C1C=O.[CH4:1]
broken C1–C2, C3–H4; formed C1–H4
energy change 14 ± 1 kcal/mol   barrier 78 ± 1 kcal/mol

Br[C:2](C1=COO1)=[O:1].[O-]C1=N[N:3]=C[NH+:4]=N1>>[O-]C1=N[N:3]([C:2](Br)(C2=COO2)[OH:1])C=[N+:4]=N1
broken N4–H5; formed O1–H5, C2–N3
energy change -4 ± 1 kcal/mol   barrier 41 ± 1 kcal/mol

C/C=C1/C[C@:1]2([CH2:2][C@H:3]2O)[C:4]1=S>>C/C=C1/C/[C:1](=[CH:3]/O)[CH2:2][C:4]1=S
broken C1–C4, C2–C3; formed C2–C4
energy change -26 ± 1 kcal/mol   barrier 60 ± 2 kcal/mol

C/C=C1/C[C@@]2(C1=S)[CH2:1][C@H:2]2[OH:3]>>C/C=C1/CC([CH3:1])([CH:2]=[O:3])C1=S
broken C1–C2, O3–H4; formed C1–H4
energy change -18 ± 1 kcal/mol   barrier 72 ± 1 kcal/mol

C/[CH:1]=[C:2]1/C[C@@:3]2(C1=S)[CH2:4][C@H:5]2O>>C[CH2:1][C@:2]12C[C@@:3]1(/[CH:4]=[CH:5]/O)C2=S
broken C3–C5, C4–H6; formed C1–H6, C2–C3
energy change 5 ± 1 kcal/mol   barrier 73 ± 1 kcal/mol

C/C=C1/C[C@@]2(C1=S)[CH2:1][C@H:2]2[OH:3]>>C/C=C1/CC2(C1=S)[CH:1]=[CH:2]2.[OH2:3]
broken C1–H4, C2–O3; formed O3–H4
energy change 36 ± 1 kcal/mol   barrier 81 ± 1 kcal/mol

CC(=N)N1C[N:1]2C1=C(F)[CH2:2]2>>CC(=N)N1C[N:1]=C1C(F)=[CH2:2]
broken N1–C2
energy change -50 ± 1 kcal/mol   barrier 14 ± 1 kcal/mol

CC(=N)[N:1]1[CH2:2][N:3]2CC(F)=[C:4]12>>CC(=N)[N:1]=[C:4]=C(F)C[N:3]=[CH2:2]
broken N1–C2, N3–C4
energy change -33 ± 1 kcal/mol   barrier 37 ± 1 kcal/mol

CC(=[NH:1])[N:2]1CN2[CH2:3]C(F)=[C:4]21>>C/C([NH2:1])=[N:2]/CN1[CH:3]2C(F)=[C:4]12
broken N2–C4, C3–H5; formed N1–H5, C3–C4
energy change 16 ± 1 kcal/mol   barrier 53 ± 1 kcal/mol